Calculated reactions, lowest barriers found (gas phase, electronic energies; products apart; closed-shell steps only)

From O=C=C1OCCOC(=O)S1
* O=C1OCCOC12SC2=O, barrier 40.5 ± 0.7 kcal/mol, energy change -9.8 ± 0.8 kcal/mol
* O=C1OCCO1.O=C=C=S, barrier 50.8 ± 0.7 kcal/mol, energy change 21.0 ± 2.2 kcal/mol
* C=COC(=O)SC(=O)C=O, barrier 53.0 ± 0.7 kcal/mol, energy change -11.8 ± 0.7 kcal/mol
* O=C1CCOC1=S.O=C=O, barrier 59.7 ± 2.1 kcal/mol, energy change -43.6 ± 0.7 kcal/mol  (loss of carbon dioxide)
* O=C=C1OCCS1.O=C=O, barrier 61.2 ± 2.1 kcal/mol, energy change -15.4 ± 0.7 kcal/mol  (loss of carbon dioxide)
* C=COC(=C=O)SC(=O)O, barrier 66.5 ± 0.7 kcal/mol, energy change 0.9 ± 0.7 kcal/mol

From O=C1CBC2=C1C2
* O=C=CBC1=CC1, barrier 60.2 ± 0.5 kcal/mol, energy change -17.1 ± 0.5 kcal/mol
* O=C1CB2[C@H]3C[C@@]213, barrier 63.5 ± 0.7 kcal/mol, energy change 5.6 ± 0.5 kcal/mol
* OC1=CBC2=C1C2, barrier 67.6 ± 0.6 kcal/mol, energy change 15.1 ± 0.5 kcal/mol  ([1,3] hydrogen shift)
* C[BH-]1C2=CC12C#[O+], barrier 81.4 ± 0.7 kcal/mol, energy change 14.1 ± 0.5 kcal/mol
* [OH+]=C1C[B-]2=C3CC213, barrier 87.6 ± 0.5 kcal/mol, energy change 31.2 ± 0.5 kcal/mol

From SC1=COC2=[O+][BH2-]C2S1
* O=C1O[C@H]2C(S)=[S+][BH2-][C@@H]12, barrier 39.4 ± 0.6 kcal/mol, energy change -8.7 ± 0.6 kcal/mol
* O=C=C[BH2-]/[S+]=C(\S)C=O, barrier 40.9 ± 0.6 kcal/mol, energy change 11.7 ± 0.6 kcal/mol
* [S-]C1=COC2=[O+][BH2-]C2[SH+]1, barrier 46.6 ± 0.6 kcal/mol, energy change 40.2 ± 0.6 kcal/mol  ([1,3] hydrogen shift)
* SC1=CO[C@H]2OB[C@H]2S1, barrier 55.8 ± 0.6 kcal/mol, energy change -16.1 ± 0.7 kcal/mol  (hydrogen shift)
* BC(=C=O)SC(S)C=O, barrier 61.8 ± 0.7 kcal/mol, energy change 6.4 ± 0.6 kcal/mol